Easiest reactions found, calculated (gas phase, electronic energies; reactants and products apart; closed-shell steps only; from a machine-learned potential)

Start: N#CC1(Cl)BC1
→ C=C(Cl)BC#N: ΔE -32.7 ± 0.4 kcal/mol   barrier 31.2 ± 0.4 kcal/mol
→ B/C=C(/Cl)C#N: ΔE -14.3 ± 0.4 kcal/mol   barrier 32.7 ± 0.4 kcal/mol
→ Cl.N#CC1=CB1: ΔE -2.4 ± 0.4 kcal/mol   barrier 55.0 ± 0.4 kcal/mol  (loss of hydrogen chloride)

---

Start: OC(P)CBr
→ O.P=CCBr: ΔE 11.3 ± 0.4 kcal/mol   barrier 53.9 ± 0.4 kcal/mol  (loss of water)
→ O=CCBr.P: ΔE 15.9 ± 0.4 kcal/mol   barrier 55.0 ± 0.4 kcal/mol
→ Br.O=CCP: ΔE 7.5 ± 0.4 kcal/mol   barrier 55.3 ± 0.4 kcal/mol  (loss of hydrogen bromide)
→ OCC(P)Br: ΔE -0.1 ± 0.4 kcal/mol   barrier 58.8 ± 0.4 kcal/mol
→ Br.C=C(O)P: ΔE 16.3 ± 0.4 kcal/mol   barrier 60.6 ± 0.4 kcal/mol  (loss of hydrogen bromide)
→ O/C=C/Br.P: ΔE 25.3 ± 0.3 kcal/mol   barrier 69.8 ± 2.0 kcal/mol
→ CBr.O=CP: ΔE 16.6 ± 0.4 kcal/mol   barrier 94.5 ± 0.4 kcal/mol  (loss of bromomethane)

---

Start: CCC(N)=C=C=S
→ CCC(=N)C=C=S: ΔE -3.2 ± 0.5 kcal/mol   barrier 45.1 ± 0.5 kcal/mol  ([1,3] hydrogen shift)
→ C=C.NC#CC=S: ΔE 43.0 ± 0.5 kcal/mol   barrier 68.2 ± 0.5 kcal/mol  (loss of ethylene)
→ NC1=CC(=S)CC1: ΔE -31.4 ± 0.5 kcal/mol   barrier 90.1 ± 2.1 kcal/mol
→ CC.N=C=C=C=S: ΔE 22.7 ± 0.5 kcal/mol   barrier 93.6 ± 0.5 kcal/mol  (loss of ethane)

---

Start: CCC1(N)CCN1OC
→ CCC(=N)N(CC)OC: ΔE -10.1 ± 0.7 kcal/mol   barrier 90.4 ± 0.7 kcal/mol

---

Start: C=C=C1C[C@@]2(O)C[C@@H]12
→ C=CC1=CCC(=O)C1: ΔE -61.8 ± 0.3 kcal/mol   barrier 32.8 ± 0.3 kcal/mol
→ C=C=C1CCC(=O)C1: ΔE -44.5 ± 0.3 kcal/mol   barrier 61.8 ± 0.3 kcal/mol
→ C=C=C1CC(=O)C1C: ΔE -24.8 ± 0.3 kcal/mol   barrier 68.0 ± 0.3 kcal/mol
→ C#CC1=CC(C)(O)C1: ΔE -11.3 ± 0.3 kcal/mol   barrier 72.1 ± 0.3 kcal/mol
→ C=C=C(C)C1CC1=O: ΔE -5.5 ± 0.3 kcal/mol   barrier 82.0 ± 0.3 kcal/mol

---

Start: C=C1CSSN1.O=C1BNC1=O
→ O=C1BNC1(O)CC1=NSSC1: ΔE -24.6 ± 0.8 kcal/mol   barrier 11.8 ± 0.8 kcal/mol  (addition)
→ C=C(/C=[S+]/[BH-]1NC(=O)C1=O)NS: ΔE -1.0 ± 0.8 kcal/mol   barrier 54.1 ± 2.2 kcal/mol